Computed reactions and their energies (electronic energies, gas phase; relative to separate molecules; products apart, ions in contact)

From Nc1ccc(CCCl)cc1.[CH2-][S+](C)C
  C=Cc1ccc(N)cc1.C[S+](C)C.[Cl-]   ΔE = -25.4 ± 1.0 kcal/mol  (loss of chloride)

---

From C[C@@H](O)[C@H](O)[C@](C)(F)CS
  C/C(=C\S)[C@@H](O)[C@@H](C)O.F   ΔE = +15.0 ± 0.7 kcal/mol  (loss of hydrogen fluoride)
  C/C=C(/O)C(C)(F)CS.O   ΔE = +14.6 ± 0.7 kcal/mol  (loss of water)
  C/C(O)=C\C(C)(F)CS.O   ΔE = +11.1 ± 0.7 kcal/mol  (loss of water)

---

From CCO/C=N/C
  C=C.CNC=O   ΔE = +6.3 ± 0.4 kcal/mol  (loss of ethylene)
  CCN(C)C=O   ΔE = -16.3 ± 0.4 kcal/mol  ([1,3] shift of a group)
  CCO.[C-]#[N+]C   ΔE = +25.0 ± 0.4 kcal/mol  (loss of ethanol)